Computed reactions, easiest found (gas phase, electronic energies; reactants and products apart; closed-shell steps only; machine-learned potential)

reactant: O=C(/C=C(\O)B(O)O)COc1ccccc1
product: OB(O)[C@]1(O)C=C2CO[C@@]3(C=CC=C[C@H]31)O2
barrier: 78.2 ± 1.1 kcal/mol
reaction energy: 54.1 ± 1.1 kcal/mol

* * *

reactant: CC#CC(C)O.OCC1NC1=S
product: C/C(=C\[C@H](C)O)N1C(=S)[C@@H]1CO
barrier: 54.6 ± 0.9 kcal/mol
reaction energy: -36.1 ± 0.8 kcal/mol

* * *

reactant: C=NC(=C)N(C=O)C[SiH2]C
product: C=NC(=C)N1CO[SiH](C)C1
barrier: 52.5 ± 0.7 kcal/mol
reaction energy: -21.4 ± 0.7 kcal/mol

reactant: C=NC(=C)N(C=O)C[SiH2]C
product: C/N=C1/C[SiH](C)CN1C=O
barrier: 55.4 ± 0.7 kcal/mol
reaction energy: -28.6 ± 0.7 kcal/mol

reactant: C=NC(=C)N(C=O)C[SiH2]C
product: C=C=NC.C[SiH2]/C=N/C=O
barrier: 58.7 ± 0.7 kcal/mol
reaction energy: 36.3 ± 0.7 kcal/mol

reactant: C=NC(=C)N(C=O)C[SiH2]C
product: C=C=NC.C[SiH2]CN=C=O
barrier: 65.3 ± 0.8 kcal/mol
reaction energy: 18.3 ± 0.7 kcal/mol

* * *

reactant: O=C(/C=C(\O)C1CCC1)CC(F)(F)F
product: O=C(/C=C(\O)CC(F)(F)F)C1CCC1
barrier: 4.0 ± 1.0 kcal/mol
reaction energy: 0.4 ± 1.0 kcal/mol

* * *

reactant: CCCC(C)(C#CN)CC
product: C=C.CCCC(C)=C=CN
barrier: 60.1 ± 0.7 kcal/mol
reaction energy: 22.5 ± 0.7 kcal/mol

reactant: CCCC(C)(C#CN)CC
product: CCC[C@]1(C)/C(=C\N)[C@@H]1C
barrier: 82.5 ± 2.1 kcal/mol
reaction energy: -0.7 ± 0.7 kcal/mol

reactant: CCCC(C)(C#CN)CC
product: CCCC1(CC)C/C1=C\N
barrier: 93.5 ± 0.7 kcal/mol
reaction energy: -0.2 ± 0.7 kcal/mol

* * *

reactant: CC#CC(C)(C)C(C)(C)C
product: C=C(C)C.CC=C=C(C)C
barrier: 63.5 ± 0.4 kcal/mol
reaction energy: 21.6 ± 0.4 kcal/mol

reactant: CC#CC(C)(C)C(C)(C)C
product: CC1=C(C)C1(C)C(C)(C)C
barrier: 84.5 ± 0.4 kcal/mol
reaction energy: 14.0 ± 0.4 kcal/mol

reactant: CC#CC(C)(C)C(C)(C)C
product: C#CC.C=C(C)C(C)(C)C
barrier: 99.8 ± 0.4 kcal/mol
reaction energy: 25.3 ± 0.4 kcal/mol

* * *

reactant: CC(O)OC1=CN1
product: CC=O.O=C1CN1
barrier: 17.5 ± 0.5 kcal/mol
reaction energy: -31.1 ± 0.5 kcal/mol

reactant: CC(O)OC1=CN1
product: C=CO.O=C1CN1
barrier: 35.7 ± 0.5 kcal/mol
reaction energy: -21.8 ± 0.5 kcal/mol

reactant: CC(O)OC1=CN1
product: CC=O.OC1=CN1
barrier: 44.0 ± 0.6 kcal/mol
reaction energy: 15.5 ± 0.5 kcal/mol

* * *

reactant: C1=C[C@@H]2[C@H]1[C@H]2Cc1ccccc1
product: C1=CC(Cc2ccccc2)C=C1
barrier: 29.2 ± 2.2 kcal/mol
reaction energy: -45.9 ± 0.5 kcal/mol

reactant: C1=C[C@@H]2[C@H]1[C@H]2Cc1ccccc1
product: C1=C/C(=C\Cc2ccccc2)C1
barrier: 64.0 ± 2.1 kcal/mol
reaction energy: -18.8 ± 0.5 kcal/mol

reactant: C1=C[C@@H]2[C@H]1[C@H]2Cc1ccccc1
product: C1=CC(Cc2ccccc2)=CC1
barrier: 70.4 ± 0.5 kcal/mol
reaction energy: -48.1 ± 0.5 kcal/mol